Easiest reactions found, calculated (gas phase, no zero-point energy; reactants and products apart; closed-shell steps only)

{
  "reactant": "N/C=C/C=N\\O.O=C1[C@H]2C[C@@H]1S2",
  "reactions_kcal_mol": [
    {
      "product": "N=C[C@H](/C=N\\O)[C@@]1(O)[C@H]2C[C@@H]1S2",
      "barrier": 41.5,
      "reaction_energy": -6.4,
      "error": 0.8,
      "type": "addition"
    },
    {
      "product": "N=C[C@H](/C=N\\O)[C@]1(O)[C@H]2C[C@@H]1S2",
      "barrier": 42.8,
      "reaction_energy": -4.0,
      "error": 0.8,
      "type": "addition"
    }
  ]
}

{
  "reactant": "FCC1(CS)CC1",
  "reactions_kcal_mol": [
    {
      "product": "CCC1(CF)CS1",
      "barrier": 58.3,
      "reaction_energy": -10.7,
      "error": 0.5
    },
    {
      "product": "CC/C(=C\\S)CF",
      "barrier": 64.0,
      "reaction_energy": -6.3,
      "error": 0.5
    },
    {
      "product": "C=CC(CF)CS",
      "barrier": 68.9,
      "reaction_energy": -2.1,
      "error": 0.5
    },
    {
      "product": "C/C=C(\\CF)CS",
      "barrier": 70.6,
      "reaction_energy": -4.6,
      "error": 0.5
    },
    {
      "product": "FCC1(S)CCC1",
      "barrier": 74.6,
      "reaction_energy": -2.0,
      "error": 2.1
    },
    {
      "product": "FC1(CS)CCC1",
      "barrier": 74.9,
      "reaction_energy": -6.8,
      "error": 0.5
    },
    {
      "product": "CC/C(=C/F)CS",
      "barrier": 79.6,
      "reaction_energy": -5.7,
      "error": 2.1
    },
    {
      "product": "CC/C(=C/S)CF",
      "barrier": 80.2,
      "reaction_energy": -5.5,
      "error": 2.1
    },
    {
      "product": "FCC1(C=S)CC1.[H][H]",
      "barrier": 82.4,
      "reaction_energy": 33.1,
      "error": 0.5,
      "type": "loss of hydrogen"
    },
    {
      "product": "C=S.FCC1CC1",
      "barrier": 82.7,
      "reaction_energy": 29.6,
      "error": 0.5
    }
  ]
}